Calculated reactions, lowest barriers found (gas phase, no zero-point energy; reactants and products apart; closed-shell steps only; ±0.8 kcal/mol)

{"reactant": "CC(=O)OC(=O)C[Si](C)(C)C.NN", "reactions_kcal_mol": [{"product": "CC(=O)NN.C[Si](C)(C)CC(=O)O", "barrier": 4, "reaction_energy": -18}]}

{"reactant": "CC(=O)CC(=O)OC(C)=O.NN", "reactions_kcal_mol": [{"product": "CC(=O)CC(O)(NN)OC(C)=O", "barrier": 30, "reaction_energy": -14, "type": "addition"}, {"product": "CC(=O)CC(=O)OC(C)(O)NN", "barrier": 31, "reaction_energy": -12, "type": "addition"}]}

{"reactant": "CC(=O)OC(=O)Cc1ccccc1.NN", "reactions_kcal_mol": [{"product": "CC(=O)NN.O=C(O)Cc1ccccc1", "barrier": 7, "reaction_energy": -17}]}

{"reactant": "CC(=O)OC(=O)COc1ccccc1.NN", "reactions_kcal_mol": [{"product": "CC(=O)O.NNC(=O)COc1ccccc1", "barrier": 17, "reaction_energy": -22}]}

{"reactant": "CC(=O)OC(=O)CS(C)(=O)=O.NN", "reactions_kcal_mol": [{"product": "CC(O)(NN)OC(=O)CS(C)(=O)=O", "barrier": 28, "reaction_energy": -12, "type": "addition"}, {"product": "CC(=O)OC(=O)CS(C)(=O)(O)NN", "barrier": 54, "reaction_energy": 41, "type": "addition"}]}

{"reactant": "CC(=O)OC(=O)CF.NN", "reactions_kcal_mol": [{"product": "C.NNC(=O)OC(=O)CF", "barrier": 71, "reaction_energy": -14}]}

{"reactant": "C#CCC(=O)OC(C)=O.NN", "reactions_kcal_mol": [{"product": "C#CCC(O)(NN)OC(C)=O", "barrier": 23, "reaction_energy": -15, "type": "addition"}]}

{"reactant": "CC(=O)OC(=O)CCl.[N-]=[N+]=N", "reactions_kcal_mol": [{"product": "CC1(OC(=O)CCl)NN=NO1", "barrier": 27, "reaction_energy": 8, "type": "[3+2] cycloaddition"}, {"product": "CC(=O)OC(O)(CCl)N=[N+]=[N-]", "barrier": 28, "reaction_energy": -10, "type": "addition"}, {"product": "CC(O)(N=[N+]=[N-])OC(=O)CCl", "barrier": 28, "reaction_energy": -8, "type": "addition"}, {"product": "CC(=O)OC1(CCl)N=NNO1", "barrier": 40, "reaction_energy": 24, "type": "[3+2] cycloaddition"}]}